Loss of propene, calculated (gas phase, no zero-point energy; products apart; closed-shell steps only; machine-learned potential)

(barrier, reaction energy; kcal/mol)
- CCCOC(F)S → C=CC.OC(F)S: 67.8 ± 0.5, 14.6 ± 0.5
- C=CCC(C)C(=O)OC → C=CC.C=CC(=O)OC: 57.3 ± 0.4, 24.2 ± 0.4
- C/C=C/P(S)C(C)C → C=CC.CC/C=P\S: 54.0 ± 0.6, 26.9 ± 0.6
- C=C(C)C(C)(Cl)CCC → C=CC.CC(C)=C(C)Cl: 59.8 ± 0.6, 23.5 ± 0.6
- CCCN(C#CN)OC → C=CC.CONC#CN: 80.2 ± 0.8, 21.9 ± 0.7
- C=C(C)O/C(C)=C(/C=S)CN → C=CC.CC(=O)/C(C=S)=C\N: 56.3 ± 0.8, -11.0 ± 0.8
- C/C=C/P(S)C(C)C → C=CC.CC/C=P/S: 54.8 ± 0.6, 27.8 ± 0.6
- C/C=C/P(S)C(C)C → C=CC.CC(C)P=S: 53.6 ± 0.6, 20.5 ± 0.6
- C=CCCCC(O)CC → C=CC.C=CC(O)CC: 59.0 ± 0.4, 22.9 ± 0.4
- C=CCS(N)(=O)=O → C=CC.N=S(=O)=O: 54.0 ± 0.5, 37.4 ± 0.5
- C=CCC(C)CP(C)O → C=CC.C=CCP(C)O: 62.2 ± 0.6, 22.4 ± 0.6
- C=CCC(C)(C)C(C)=O → C=C(C)C(C)=O.C=CC: 55.0 ± 0.4, 20.2 ± 0.4